Lowest calculated barriers found (gas phase, electronic energies; products apart, ions in contact; ±0.7 kcal/mol)

CNCON(N[SiH3])ON=O

| product | barrier (kcal/mol) | reaction energy (kcal/mol) | kind |
|---|---|---|---|
| C=O.CNN=O.O=NN[SiH3] | 13 | -25 |  |
| CNCON=O.O=NN[SiH3] | 19 | -31 |  |
| CNCO.N#[N+][SiH3].O=N[O-] | 33 | -27 |  |